Easiest reactions found, calculated (gas phase, no zero-point energy; reactants and products apart; closed-shell steps only; from a machine-learned potential)

reaction, reaction energy, barrier (kcal/mol)
F/C=C1\ON2C[SiH](C2)C1S >> O=C1[C@H](F)N2C[SiH](C2)[C@@H]1S  -52.9 ± 0.7  19.0 ± 2.1
C=P.N=C=NCCc1ccccc1 >> N=C(CP)/N=C/Cc1ccccc1  -25.3 ± 0.9  27.2 ± 0.9
C/N=C/SN(N)C(=N)C1[BH2-][NH2+]1 >> CNC=S.N=NC(=N)C1[BH2-][NH2+]1  9.6 ± 0.8  33.7 ± 0.8
C/N=C/SN(N)C(=N)C1[BH2-][NH2+]1 >> C/N=C/SN(N)C(=N)C1BN1.[H][H]  37.4 ± 0.8  56.1 ± 0.8
CC/N=C(\Br)NCO >> Br.CCN=C=NCO  26.2 ± 0.6  28.8 ± 0.6
C1=CCC=C1.CSC1=CC(=O)NC1=O >> CS[C@]12C(=O)NC(=O)[C@H]1[C@H]1C=C[C@@H]2C1  -29.1 ± 1.0  12.6 ± 1.0
C1=CCC=C1.CSC1=CC(=O)NC1=O >> CSC1=C2NC(=O)[C@H]1[C@H]1C=CC[C@H]1O2  49.4 ± 1.0  62.5 ± 1.0
C1=CCC=C1.CSC1=CC(=O)NC1=O >> CS[C@]12C=C(NC1=O)O[C@H]1CC=C[C@H]12  53.6 ± 1.0  64.4 ± 1.0
C1=CCC=C1.CSC1=CC(=O)NC1=O >> CSC1=C2NC(=O)[C@H]1[C@@H]1C=CC[C@@H]1O2  50.2 ± 1.0  64.5 ± 1.0
C=CC1=CC(=O)NC1=O.c1c[nH]cn1 >> O=C1NC(=O)[C@H]2C1=CC[C@@H]1NC=N[C@H]21  -22.2 ± 1.0  27.4 ± 1.0
C=CC1=CC(=O)NC1=O.c1c[nH]cn1 >> C/C=C1\C(=O)NC(=O)C1c1cnc[nH]1  -27.3 ± 1.0  62.3 ± 1.0
C=N[C@](O)(Cl)[C@H](C)NOC >> C=NC(=O)C(C)NOC.Cl  4.6 ± 0.7  35.1 ± 0.7
C=N[C@](O)(Cl)[C@H](C)NOC >> C/C=N/OC.C/N=C(/O)Cl  3.9 ± 0.7  50.2 ± 0.7
C=N[C@](O)(Cl)[C@H](C)NOC >> C/N=C(/O)Cl.C=CNOC  19.3 ± 0.7  57.1 ± 0.7
CNC/C(=C/O)C(C)C >> C.C/C=C(/C=O)CNC  7.4 ± 0.6  64.1 ± 0.7
CNC/C(=C/O)C(C)C >> C.C/C=C(\C=O)CNC  8.6 ± 0.6  67.6 ± 0.6
CNC/C(=C/O)C(C)C >> CC(C)C1(CO)CN1C  12.3 ± 0.6  76.3 ± 2.1
CC1(CNF)NCNS1 >> C/C(CNF)=N\CNS  13.8 ± 0.6  43.8 ± 0.7
CC1(CNF)NCNS1 >> CC1(C=N)NCNS1.F  -36.1 ± 0.6  48.9 ± 0.6
CC1(CNF)NCNS1 >> C=NSC(C)(N)CNF  9.4 ± 0.7  59.8 ± 0.6
CC1(CNF)NCNS1 >> C=C(CNF)SNCN  15.0 ± 0.7  76.9 ± 0.6
C#C/C(=C\O)OC >> C=C=C(C=O)OC  -9.3 ± 0.3  36.9 ± 0.3
C#C/C(=C\O)OC >> C=C=C=CO.C=O  18.5 ± 0.3  55.8 ± 0.3
C#C/C(=C\O)OC >> COC1(C=O)C=C1  8.7 ± 0.3  57.5 ± 2.0
CC1(SN)CN1.O=CNC(=O)F >> CC1(SNC=O)CN1.N=C(O)F  12.7 ± 0.8  33.4 ± 0.8
CC1(SN)CN1.O=CNC(=O)F >> C/C(=[NH+]\CC([O-])(F)NC=O)SN  -6.3 ± 0.8  57.7 ± 0.8
C=C(C)[C@]1(C)C(=C)[C@@H]1O >> C=C(C=O)C(C)=C(C)C  -31.3 ± 0.4  20.2 ± 0.4
C=C(C)[C@]1(C)C(=C)[C@@H]1O >> C=C(C)/C(C)=C(\C)C=O  -32.0 ± 0.4  32.6 ± 2.0
C=C(C)[C@]1(C)C(=C)[C@@H]1O >> C=C1CC(C)=C(C)C1O  -39.6 ± 0.4  43.3 ± 0.4